Isomers by computed energy, kcal/mol (electronic energies, gas phase; best shapes found; from a machine-learned potential)

CO/C(=C1\CCC1=O)N(C)C < C/N=C(\OC)C1=C(OC)CC1 < CO/C(=C1\CC=C1O)N(C)C
0.0, 13.7 ± 0.8, 20.9 ± 0.8

C=C=C/C(SC)=C(\C)O < CC=C=C/C(=C\O)SC < C#C/C=C(/SC)C(C)O < C#C[C@H]1C[C@H](O)[C@H]1SC < CS[C@H]1C=C=CO[C@@H]1C
0.0, 3.5 ± 0.6, 7.2 ± 0.6, 16.0 ± 0.6, 26.0 ± 0.6

C[C@@H]1CS[C@@](C)(O)[C@]1(C)O < C[C@@H]1CSC[C@H](O)[C@]1(C)O < C=C(O)[C@](C)(O)[C@H](C)CS
0.0, 1.1 ± 0.7, 20.1 ± 0.7

CC12CC=C1COC2 < C=C1CC=C1COC < C=C=C(C=C)COC < C#CC/C=C/COC < COCC1=CC=C1C
0.0, 7.0 ± 0.3, 11.2 ± 0.3, 14.7 ± 0.3, 39.7 ± 0.3